Calculated barriers (electronic energies, gas phase; closed-shell steps only)

**CC(=O)NCC(=O)C(O)OC(F)(F)F**

| product | barrier (kcal/mol) |
|---|---|
| CC(=O)N/C=C(\O)C(O)OC(F)(F)F | 36.1 ± 1.0 |
| CC1=NC[C@](O)([C@H](O)OC(F)(F)F)O1 | 49.7 ± 1.0 |
| CC1=NC[C@](O)([C@@H](O)OC(F)(F)F)O1 | 53.9 ± 1.0 |
| C.O=C=NCC(=O)C(O)OC(F)(F)F | 93.3 ± 1.0 |

**CC/N=C1/CC(SC)O1**

| product | barrier (kcal/mol) |
|---|---|
| C=CSC.CCN=C=O | 38.1 ± 0.6 |
| C=C.CSC1CC(=N)O1 | 80.5 ± 0.6 |
| CCNC1=CC(SC)O1 | 89.9 ± 0.6 |

**Cc1ccc(CC(=O)CO)cc1**

| product | barrier (kcal/mol) |
|---|---|
| Cc1ccc(/C=C(/O)CO)cc1 | 67.0 ± 0.5 |
| CC1=CCC2(C=C1)CC(=O)CO2 | 71.1 ± 0.5 |
| CC1=C[C@H]2OCC(=O)C[C@@H]2C=C1 | 82.1 ± 0.5 |
| C=O.Cc1ccc(CC=O)cc1 | 107.1 ± 0.5 |